Calculated reaction energies (gas phase, no zero-point energy; from a machine-learned potential, ±0.5 kcal/mol)

# CC1CPOCN1
1. CNC(C)CP=O; ΔE = 9.2 kcal/mol
2. C=NC(C)CPO; ΔE = 12.6 kcal/mol
3. C=CCPOCN; ΔE = 18.7 kcal/mol
4. C/C=N/COPC; ΔE = 15.8 kcal/mol